Loss of methanol: 12 computed examples (gas phase, no zero-point energy; closed-shell steps only; ±3 kJ/mol)

barrier in kJ/mol
CO[C@@H]1[C@H](O)S[C@H](F)[C@H]2CN21 | CO.O=C[C@@H]1S[C@H](F)[C@H]2CN12 | 193
CO[C@@H]1N[C@@]1(C)[C@@H]([SiH3])ON | CO.C[C@]1([C@@H]([SiH3])ON)C=N1 | 281
CO[C@@]1(O)N[C@H](Cl)O1 | CO.O=C1NC(Cl)O1 | 189
COC1(O)CON=C1Br | CO.O=C1CON=C1Br | 183
COC1(Cl)CNCN1 | CO.ClC1=NCNC1 | 253
C=C(OC)/C(C)=C/Cl | C#C/C(C)=C/Cl.CO | 344
COC1C=C(C)N=C[SiH2]1 | CO.Cc1cc[siH]cn1 | 230
C=C(Cl)C(C)(C[SiH3])OC | C=C(Cl)C(=C)C[SiH3].CO | 270
C#CC(N)(OC)ON | C#CC(=N)ON.CO | 233
CO[C@@H]1CC[SiH2]N[C@H]1O | CO.OC1=CCC[SiH2]N1 | 328
CO[C@@H]1CC[SiH2]N[C@H]1O | CO.OC1C=CC[SiH2]N1 | 310
C=C/C(=C/N)OC | C=C=C=CN.CO | 368